Partners for NC/C=C/O: lowest computed barriers found (gas phase, no zero-point energy; reactants and products apart; closed-shell steps only; machine-learned potential, ±0.6 kcal/mol)

| partner | products | barrier (kcal/mol) | reaction energy (kcal/mol) |
|---|---|---|---|
| methylenetrimethylphosphorane | CP(C)(C)(C)O/C=C/CN | -7 | -24 |
| hydrogen chloride | NCCC(O)Cl | 26 | -20 |
| vinyl alcohol | NCCC(O)CC=O | 27 | -33 |
| methyl vinyl ether | CO[C@@H](C)[C@@H](C=O)CN | 29 | -30 |
| pyrrole | NC[C@@H]1[C@@H](O)[C@@H]2C=C[C@H]1N2 | 33 | -5 |
| 1-methoxybutadiene | CO/C=C/CCC(C=O)CN | 35 | -29 |
| silane | NC/C=C/O[SiH3].[H][H] | 41 | -15 |
| ethanol | CCOC(O)CCN | 48 | -24 |
| water | NCCC(O)O | 52 | -23 |
| trimethylphosphine | C.CP(C)O/C=C/CN | 72 | -10 |